Lowest calculated barriers found (gas phase, electronic energies; products apart; closed-shell steps only; machine-learned potential)

reaction, barrier, reaction energy (kJ/mol)
NC(=S)COc1ccccc1 >> N=C(S)COc1ccccc1  172 ± 3  58 ± 3
NC(=S)COc1ccccc1 >> S=C1CO[C@H]2C=CC=C[C@@H]2N1  394 ± 9  108 ± 3
NC(=S)COc1ccccc1 >> NC(=S)C=O.c1ccccc1  424 ± 3  34 ± 3
C=C(OC)N1CC[C@H](C)[C@H]1C >> C=CC(C)CCNC(=C)OC  319 ± 3  67 ± 3
C=C(OC)N1CC[C@H](C)[C@H]1C >> C=C(C)C(C)N(C)C(=C)OC  399 ± 9  86 ± 3
CCC#C/C(P)=C(\Cl)OC >> COC(Cl)C(P)=C=C1CC1  340 ± 3  81 ± 3
CCC#C/C(P)=C(\Cl)OC >> CCC=C=C(P)C1(Cl)CO1  357 ± 3  21 ± 3
NC12NN(CO1)CC2=O >> N=C1NN(CO)CC1=O  189 ± 3  2 ± 3
NC12NN(CO1)CC2=O >> NC1(N)OC=NCC1=O  256 ± 9  -114 ± 3
NC12NN(CO1)CC2=O >> N=C1[NH2+]N(C[O-])CC1=O  314 ± 3  191 ± 3
NC12NN(CO1)CC2=O >> N=C1OCN(N)CC1=O  332 ± 3  16 ± 3
NC12NN(CO1)CC2=O >> N[C@]12OCN3C[C@@]1(O)N32  351 ± 3  134 ± 3
NC12NN(CO1)CC2=O >> NC12NN(C=C1O)CO2  356 ± 3  85 ± 3